Easiest reactions found, calculated (electronic energies, gas phase; products apart; closed-shell steps only; machine-learned potential, ±0.6 kcal/mol)

{"reactant": "O=CN(CS)CB(O)O", "reactions_kcal_mol": [{"product": "O=C[NH+](C[S-])CB(O)O", "barrier": 46.7, "reaction_energy": 41.9, "type": "[1,3] hydrogen shift"}, {"product": "OB1CN(CS)C(O)O1", "barrier": 53.8, "reaction_energy": 13.7}, {"product": "C=NCB(O)OC=O.S", "barrier": 57.1, "reaction_energy": 30.4, "type": "loss of hydrogen sulfide"}, {"product": "CN(C=O)CSB(O)O", "barrier": 61.0, "reaction_energy": -16.4}, {"product": "OB(O)CNCS.[C-]#[O+]", "barrier": 88.1, "reaction_energy": 21.1, "type": "loss of carbon monoxide"}]}
{"reactant": "Nc1ccc(CN(C=O)Cc2cccs2)cc1", "reactions_kcal_mol": [{"product": "C=C1CC=CS1.Nc1ccc(/C=N/C=O)cc1", "barrier": 66.1, "reaction_energy": 41.7}]}